[3,3] sigmatropic shift: 6 computed examples (gas phase, electronic energies; from a machine-learned potential)

(reaction energy; eV)
C#C[C@@]12CC(=C)[C@@H]1C[C@@H](Br)O2 | BrC1CC=C2CC=C=C(C2)O1 | +0.60 ± 0.03
C=CON(C)C(O)=C=O | C/N=C(\O)C(=O)CC=O | -3.22 ± 0.03
C=CON(C)C(O)=C=O | C/N=C(/O)C(=O)CC=O | -3.18 ± 0.03
C#C[C@@H]1C(=S)C(=O)[C@@H]1C | CC1C=C=COC1=C=S | +1.28 ± 0.03
C=C=COC#CC | C#CCC(C)=C=O | -1.70 ± 0.01
C=CN[C@@](C)(C=C)[C@@H](F)CF | C/C(=C\CCC=N)C(F)CF | -0.34 ± 0.03